Computed reactant, transition state and product (gas phase, electronic energies; from a machine-learned potential, ±0.4 kcal/mol)

PC(=S)C1=CN1 → N=CC1=C(P)S1

Start (Å)
P -1.01 0.72 1.73
C -0.16 -0.63 0.83
S 0.24 -2.06 1.52
C 0.00 -0.41 -0.56
C 0.35 -0.66 -1.78
N -0.39 0.61 -1.63
H -0.29 1.80 1.17
H -0.23 0.62 2.91
H 0.81 -1.24 -2.56
H 0.28 1.38 -1.63

Saddle point (Å), 10.4 kcal/mol above the start
P -1.47 0.51 1.30
C 0.29 0.05 1.04
S 1.43 0.01 2.25
C 0.65 -0.44 -0.19
C 0.73 -1.08 -1.32
N -0.11 -0.21 -1.98
H -1.55 1.52 0.33
H -1.21 1.38 2.38
H 1.02 -2.07 -1.63
H 0.29 0.72 -2.03

Product (Å), -25.4 kcal/mol from the start
P -1.69 0.72 1.54
C -0.13 0.07 0.97
S 1.29 -0.76 1.81
C 0.66 -0.49 0.11
C 0.98 -0.86 -1.25
N 0.48 -0.33 -2.30
H -1.96 1.51 0.40
H -1.13 1.78 2.29
H 1.72 -1.65 -1.37
H -0.18 0.41 -2.04

Bond lengths, start to saddle to product (Å; atoms in order): C4–N6 1.53, 1.96, 2.42; S3–C4 2.67, 2.60, 1.84